Lowest calculated barriers found (gas phase, electronic energies; reactants and products apart)

{
 "reactant": "C=CSC(C)(C)O",
 "reactions_kj_mol": [
  {
   "product": "CC(C)=O.CC=S",
   "barrier": 142,
   "reaction_energy": 36,
   "error": 2,
   "type": "loss of acetone"
  },
  {
   "product": "C=CS.CC(C)=O",
   "barrier": 195,
   "reaction_energy": 47,
   "error": 2,
   "type": "loss of acetone"
  },
  {
   "product": "C=C(C)O.CC=S",
   "barrier": 206,
   "reaction_energy": 82,
   "error": 2
  },
  {
   "product": "C=C(C)O.C=CS",
   "barrier": 248,
   "reaction_energy": 93,
   "error": 2
  },
  {
   "product": "C.C=CSC(C)=O",
   "barrier": 360,
   "reaction_energy": 11,
   "error": 2,
   "type": "loss of methane"
  }
 ]
}

* * *

{
 "reactant": "C=NOC(=C)C.N/C(Cl)=N/S",
 "reactions_kj_mol": [
  {
   "product": "C=NOC(C)(C)N(S)C(=N)Cl",
   "barrier": 125,
   "reaction_energy": -52,
   "error": 3,
   "type": "addition"
  }
 ]
}

* * *

{
 "reactant": "C=C=CCC#N.Oc1ccccc1",
 "reactions_kj_mol": [
  {
   "product": "N#CC/C=C1\\C[C@H]2C=C[C@@H]1C=C2O",
   "barrier": 149,
   "reaction_energy": -53,
   "error": 4,
   "type": "[4+2] cycloaddition"
  },
  {
   "product": "N#CC/C=C1/C[C@@]2(O)C=C[C@@H]1C=C2",
   "barrier": 152,
   "reaction_energy": -36,
   "error": 4,
   "type": "[4+2] cycloaddition"
  },
  {
   "product": "C=C(/C=C/C#N)C1(O)C=CC=CC1",
   "barrier": 206,
   "reaction_energy": -22,
   "error": 4,
   "type": "addition"
  },
  {
   "product": "N#CC/C=C/COc1ccccc1",
   "barrier": 227,
   "reaction_energy": -106,
   "error": 4,
   "type": "addition"
  }
 ]
}

* * *

{
 "reactant": "COC(=O)CCO",
 "reactions_kj_mol": [
  {
   "product": "C=C(O)OC.C=O",
   "barrier": 208,
   "reaction_energy": 194,
   "error": 1,
   "type": "loss of formaldehyde"
  },
  {
   "product": "COC1(O)CCO1",
   "barrier": 241,
   "reaction_energy": 111,
   "error": 1
  },
  {
   "product": "C=CC(=O)OC.O",
   "barrier": 255,
   "reaction_energy": 59,
   "error": 1,
   "type": "loss of water"
  },
  {
   "product": "CO.O=C1CCO1",
   "barrier": 257,
   "reaction_energy": 116,
   "error": 1,
   "type": "loss of methanol"
  },
  {
   "product": "CO/C(O)=C\\CO",
   "barrier": 317,
   "reaction_energy": 127,
   "error": 1,
   "type": "[1,3] hydrogen shift"
  },
  {
   "product": "CO/C(O)=C/CO",
   "barrier": 333,
   "reaction_energy": 112,
   "error": 1,
   "type": "[1,3] hydrogen shift"
  },
  {
   "product": "CO.O=C=CCO",
   "barrier": 340,
   "reaction_energy": 185,
   "error": 1,
   "type": "loss of methanol"
  },
  {
   "product": "OCCC1(O)CO1",
   "barrier": 393,
   "reaction_energy": 134,
   "error": 1
  },
  {
   "product": "C=O.COC(C)=O",
   "barrier": 401,
   "reaction_energy": 85,
   "error": 2,
   "type": "loss of formaldehyde"
  },
  {
   "product": "C=O.O[C]CCO",
   "barrier": 463,
   "reaction_energy": 383,
   "error": 1,
   "type": "loss of formaldehyde"
  }
 ]
}

* * *

{
 "reactant": "C=C=COC(C)=O.C=CN(C)C",
 "reactions_kj_mol": [
  {
   "product": "C=C(C=O)C(CC(C)=O)N(C)C",
   "barrier": 123,
   "reaction_energy": -150,
   "error": 4
  }
 ]
}

* * *

{
 "reactant": "[O-]/C(F)=C1/[NH2+]C1(F)Br",
 "reactions_kj_mol": [
  {
   "product": "N/C(C(=O)F)=C(/F)Br",
   "barrier": 48,
   "reaction_energy": -204,
   "error": 2,
   "type": "ring opening"
  }
 ]
}

* * *

{
 "reactant": "CNCNC(C)(C)F",
 "reactions_kj_mol": [
  {
   "product": "C=C(C)NCNC.F",
   "barrier": 155,
   "reaction_energy": 79,
   "error": 2,
   "type": "loss of hydrogen fluoride"
  },
  {
   "product": "CNCN=C(C)C.F",
   "barrier": 173,
   "reaction_energy": 72,
   "error": 2,
   "type": "loss of hydrogen fluoride"
  },
  {
   "product": "C=NC(C)(C)F.CN",
   "barrier": 214,
   "reaction_energy": 75,
   "error": 2,
   "type": "loss of methylamine"
  },
  {
   "product": "C=C(C)F.CNCN",
   "barrier": 331,
   "reaction_energy": 116,
   "error": 2
  }
 ]
}

* * *

{
 "reactant": "C=C=CC1CCC1.C=[N+](C)[O-]",
 "reactions_kj_mol": [
  {
   "product": "CN1C/C(=C/C2CCC2)CO1",
   "barrier": 60,
   "reaction_energy": -173,
   "error": 3,
   "type": "[3+2] cycloaddition"
  }
 ]
}